Computed barriers and reaction energies (gas phase, electronic energies; closed-shell steps only; from a machine-learned potential)

CC=[C:1]=C1C[CH2:2][O:3][CH2:4]1>>C/C=[CH:1]/C(C[CH:2]=[O:3])=[CH2:4]
broken C2–H5, O3–C4; formed C1–H5
activation energy 3.19 ± 0.02 eV, reaction energy -0.81 ± 0.01 eV

CC=[C:1]=C1C[CH2:2][O:3][CH2:4]1>>C/C=[CH:1]\C(C[CH:2]=[O:3])=[CH2:4]
broken C2–H5, O3–C4; formed C1–H5
activation energy 3.21 ± 0.02 eV, reaction energy -0.60 ± 0.01 eV

C(=C[CH3:1])=[C:2]1CCO[CH2:3]1>>C(C=[CH2:1])#[C:2]CCO[CH3:3]
broken C1–H4, C2–C3; formed C3–H4
activation energy 3.44 ± 0.09 eV, reaction energy 0.78 ± 0.01 eV

CC=C=C1C[CH2:1][O:2][CH2:3]1>>CC=C=C(C[CH3:1])[CH:3]=[O:2]
broken C1–O2, C3–H4; formed C1–H4
activation energy 3.69 ± 0.09 eV, reaction energy -0.40 ± 0.01 eV